Calculated reactions (gas phase, electronic energies; closed-shell steps only; ±0.5 kcal/mol)

reactant: C=CC(=C)C(C)(CC)NO
product: C/C=C1\CONC1(C)CC
barrier: 74.2 kcal/mol

reactant: C=CC(=C)C(C)(CC)NO
product: C=CC(=C)C(C)CC.N=O
barrier: 102.6 kcal/mol

* * *

reactant: CN1CNCC1O
product: CNCNCC=O
barrier: 34.6 kcal/mol

reactant: CN1CNCC1O
product: [CH2-][NH2+]CN(C)C=O
barrier: 56.8 kcal/mol

reactant: CN1CNCC1O
product: C=NCC(O)NC
barrier: 69.4 kcal/mol

reactant: CN1CNCC1O
product: C[NH+]1CN[CH-]C1O
barrier: 83.0 kcal/mol

reactant: CN1CNCC1O
product: CNCN(C)C=O
barrier: 87.5 kcal/mol

reactant: CN1CNCC1O
product: CN1CNC(O)C1
barrier: 98.2 kcal/mol

* * *

reactant: CC(C)C(C)(CCCl)NN
product: C=CC(C)(NN)C(C)C.Cl
barrier: 59.3 kcal/mol

reactant: CC(C)C(C)(CCCl)NN
product: CC(C)=C(C)CCCl.NN
barrier: 82.6 kcal/mol